[R]C1CC(=O)NC1=O ([1,3] hydrogen shift): calculated barriers against R (gas phase, no zero-point energy; closed-shell steps only; lowest routes found; machine-learned potential)

R = 4-pyridyl: O=C1CC(c2ccncc2)C(=O)N1 → O=C1N=C(O)CC1c1ccncc1

barrier, kcal/mol
CC(=O)NC1CC(=O)NC1=O → CC(=O)NC1CC(O)=NC1=O: 53.2 ± 0.8
NCC1CC(=O)NC1=O → NCC1CC(O)=NC1=O: 53.6 ± 0.6
O=C1CC(C2CC2)C(=O)N1 → O=C1N=C(O)CC1C1CC1: 53.9 ± 0.7
O=C1CC(F)C(=O)N1 → O=C1N=C(O)CC1F: 53.9 ± 0.6
O=C1CC(B(O)O)C(=O)N1 → O=C1N=C(O)CC1B(O)O: 53.5 ± 0.7
CSC1CC(=O)NC1=O → CSC1CC(O)=NC1=O: 54.3 ± 0.6
O=C1CC(c2ccco2)C(=O)N1 → O=C1N=C(O)CC1c1ccco1: 53.8 ± 0.9
CN(C)C1CC(=O)NC1=O → CN(C)C1CC(O)=NC1=O: 53.4 ± 0.7
O=C1CC([SiH3])C(=O)N1 → O=C1N=C(O)CC1[SiH3]: 54.3 ± 0.6
CC(=O)CC1CC(=O)NC1=O → CC(=O)CC1CC(O)=NC1=O: 54.2 ± 0.8
O=C1CC(CO)C(=O)N1 → O=C1N=C(O)CC1CO: 54.0 ± 0.6
CC(=O)C1CC(=O)NC1=O → CC(=O)C1CC(O)=NC1=O: 53.5 ± 0.7
O=C1CC(C(=O)O)C(=O)N1 → O=C(O)C1CC(O)=NC1=O: 54.6 ± 0.7
O=C1CC(Br)C(=O)N1 → O=C1N=C(O)CC1Br: 54.2 ± 0.6
O=C1CCC(=O)N1 → O=C1CCC(O)=N1: 54.3 ± 0.5
C=CC1CC(=O)NC1=O → C=CC1CC(O)=NC1=O: 54.5 ± 0.7
COCC1CC(=O)NC1=O → COCC1CC(O)=NC1=O: 53.9 ± 0.7
CC1CC(=O)NC1=O → CC1CC(O)=NC1=O: 54.1 ± 0.6
O=C1CC(c2ccccc2)C(=O)N1 → O=C1N=C(O)CC1c1ccccc1: 54.0 ± 0.9
O=C1CC(Cl)C(=O)N1 → O=C1N=C(O)CC1Cl: 54.0 ± 0.6
O=C1CC(c2ccncc2)C(=O)N1 → O=C1N=C(O)CC1c1ccncc1: 54.1 ± 0.9
C#CC1CC(=O)NC1=O → C#CC1CC(O)=NC1=O: 53.9 ± 0.6
O=C1CC(CCl)C(=O)N1 → O=C1N=C(O)CC1CCl: 54.3 ± 0.6
O=C1CC(C2CCC2)C(=O)N1 → O=C1N=C(O)CC1C1CCC1: 54.0 ± 0.8
O=C1CC(C(F)F)C(=O)N1 → O=C1N=C(O)CC1C(F)F: 57.0 ± 0.7
O=C1CC(C(F)(F)F)C(=O)N1 → O=C1N=C(O)CC1C(F)(F)F: 54.2 ± 0.8
CS(=O)C1CC(=O)NC1=O → CS(=O)C1CC(O)=NC1=O: 53.5 ± 0.7
O=C1CC(c2ccc(C(F)(F)F)cc2)C(=O)N1 → O=C1N=C(O)CC1c1ccc(C(F)(F)F)cc1: 54.1 ± 1.2
COC(=O)C1CC(=O)NC1=O → COC(=O)C1CC(O)=NC1=O: 53.8 ± 0.8
C[Si](C)(C)C1CC(=O)NC1=O → C[Si](C)(C)C1CC(O)=NC1=O: 54.4 ± 0.8
O=C1CC(CCO)C(=O)N1 → O=C1N=C(O)CC1CCO: 55.3 ± 0.7
N#CCC1CC(=O)NC1=O → N#CCC1CC(O)=NC1=O: 57.2 ± 0.7
O=CC1CC(=O)NC1=O → O=CC1CC(O)=NC1=O: 53.4 ± 0.7
CCC1CC(=O)NC1=O → CCC1CC(O)=NC1=O: 54.1 ± 0.6
O=C1CC(OC(F)(F)F)C(=O)N1 → O=C1N=C(O)CC1OC(F)(F)F: 53.8 ± 0.8
O=C1CC(O)C(=O)N1 → O=C1N=C(O)CC1O: 53.6 ± 0.6
COC1CC(=O)NC1=O → COC1CC(O)=NC1=O: 53.7 ± 0.6
O=C1CC(CF)C(=O)N1 → O=C1N=C(O)CC1CF: 54.0 ± 0.6
NC1CC(=O)NC1=O → NC1CC(O)=NC1=O: 53.6 ± 0.6
O=C1CC(c2ccc(F)cc2)C(=O)N1 → O=C1N=C(O)CC1c1ccc(F)cc1: 54.0 ± 1.0
O=C1CC(Oc2ccccc2)C(=O)N1 → O=C1N=C(O)CC1Oc1ccccc1: 54.0 ± 1.0
O=C1C[C@H]([C@@H]2CO2)C(=O)N1 → O=C1N=C(O)C[C@@H]1[C@@H]1CO1: 54.0 ± 0.7
CP(C)C1CC(=O)NC1=O → CP(C)C1CC(O)=NC1=O: 54.1 ± 0.7
CC(C)C1CC(=O)NC1=O → CC(C)C1CC(O)=NC1=O: 54.0 ± 0.7
O=C(O)CC1CC(=O)NC1=O → O=C(O)CC1CC(O)=NC1=O: 54.4 ± 0.8